Computed reactions, easiest found (gas phase, electronic energies; reactants and products apart; closed-shell steps only; ±3 kJ/mol)

reaction, barrier, reaction energy (kJ/mol)
CC(=O)CC1CS1.NO>>C[C@@](O)(C[C@@H]1CS1)NO,129,-55
CC(=O)CC1CS1.NO>>CC(=O)CC(CS)NO,168,-84
CC(=O)CC1CS1.NO>>CC(=O)CC(CS)ON,188,-65
CC(=O)CC1CS1.NO>>CC(=O)ON.CC1CS1,299,-49
CP(C)C1CS1.NO>>CP(C)C([S-])C[NH2+]O,180,2
CP(C)C1CS1.NO>>CP(C)C(S)CON,183,-51
CC(=O)OC1CS1.NO>>C[C@@](O)(NO)O[C@H]1CS1,146,-15
CSC1CS1.NO>>CSC(S)C[NH2+][O-],173,-4
CSC1CS1.NO>>CSC(S)CNO,187,-73